Hydrogen shift, carried by another molecule: 5 computed examples (electronic energies, gas phase; relative to the pair in contact; products in contact; closed-shell steps only; ±0.6 kcal/mol)

barrier, reaction energy in kcal/mol
O=C(Cl)CC(F)(F)F.[Br-]>>O/C(Cl)=C\C(F)(F)F.[Br-]  21.4  6.9
CC#[O+].O=CCC(=O)Cl>>C=C=O.O=CCC(=[OH+])Cl  104.5  27.7
O=CCC(=O)Cl.[Br-]>>O=C/C=C(\O)Cl.[Br-]  14.0  2.5
O=C(Cl)CBr.[Br-]>>O/C(Cl)=C\Br.[Br-]  28.3  10.7
O=C(Cl)CF.[Br-]>>O/C(Cl)=C/F.[Br-]  34.9  7.9